Computed reactions, easiest found (gas phase, no zero-point energy; reactants and products apart; closed-shell steps only)

product, barrier, reaction energy (kcal/mol)

**O=C1S[C@]2(O)C[C@]12F**
O=C=C(F)CC(O)=S	15.2 ± 0.6	-3.2 ± 0.6
O=C1CC(F)=C(O)S1	40.0 ± 0.6	-28.5 ± 0.6
O=C=S.OC1=C(F)C1	53.3 ± 0.6	23.3 ± 0.6  (retro-[2+2] cycloaddition)
O=C1SCC(O)=C1F	53.4 ± 0.6	-36.5 ± 0.6

* * *

**CC1=C(C)S[C@]2(F)S[C@@H]2C1**
CC(=S)[C@@]1(C)C[C@H]1C(F)=S	37.7 ± 0.7	13.3 ± 0.7
CC1=C(C)[S+]=C(F)C([S-])C1	46.4 ± 2.1	45.6 ± 2.1  (ring opening)
CC1=C(C)SC(=S)C(F)C1	55.9 ± 0.7	-8.2 ± 0.7
CC1=C(C)SC(C(F)=S)C1	59.5 ± 0.8	-9.5 ± 0.7
CC1=C(C)SC2=C(C1)S2.F	67.9 ± 0.7	45.3 ± 0.7  (loss of hydrogen fluoride)

* * *

**CC1CP(C)CO1**
C=CCP(C)CO	67.7 ± 0.5	15.1 ± 0.5
C=P1(C)CC(C)O1	73.8 ± 0.6	12.4 ± 0.5  ([1,2] shift of a group)
C/C=C/P(C)CO	76.3 ± 0.5	13.8 ± 0.5
C=PCC(C)OC	96.8 ± 0.5	26.6 ± 0.5

* * *

**N=C=C(O)F.OCC(Cl)SO**
N[C][C@](O)(F)OC[C@H](Cl)SO	20.7 ± 0.8	-17.4 ± 0.8  (addition)
N=CC(=O)F.OCC(Cl)SO	34.8 ± 0.8	-41.2 ± 0.8  (hydrogen shift, carried by another molecule)
O=CF.OCC(Cl)SO.[C-]#[NH+]	34.9 ± 0.8	-16.3 ± 0.8

* * *

**C#CP(C)C**
CC=C=PC	73.4 ± 2.0	0.9 ± 0.3  ([1,3] shift of a group)
C#C.C=PC	94.2 ± 0.4	36.3 ± 0.3  (loss of acetylene)
C#CCPC	111.3 ± 0.4	7.5 ± 0.3

* * *

**C[C@H](S)[C@@]1(C)C[C@]12O[C@@]2(C)Br**
C[C@H](S)[C@@]1(C)CC(=O)[C@@]1(C)Br	36.4 ± 2.2	-34.9 ± 0.8
CC(=O)[C@@]1(Br)C[C@]1(C)[C@H](C)S	36.9 ± 0.8	-30.1 ± 0.8
C=C([C@H](C)S)[C@]1(C)O[C@@]1(C)Br	65.1 ± 0.8	-14.7 ± 0.8
C.C[C@@]1(Br)O[C@]12C[C@]2(C)C=S	83.1 ± 0.8	18.2 ± 0.8  (loss of methane)